Hydrogen shift, calculated (gas phase, no zero-point energy; closed-shell steps only)

(barrier, reaction energy; kJ/mol)
- CN1CCC(=O)N1 → C[NH+]1CC=C([O-])N1: 260 ± 2, +190 ± 2
- CCC(=N)C1(CCl)[BH2-][O+]=C1C → CCC(=N)[C@@]1(CCl)BO[C@H]1C: 151 ± 3, -93 ± 3
- CB1C(CP)CN1C → C[BH-]1C(CP)C=[N+]1C: 266 ± 2, +99 ± 2
- CC1=CSCC=C1C[SiH3] → CC1C=[S+][CH-]C=C1C[SiH3]: 222 ± 3, +106 ± 3
- ClCC1=NC[SiH2]C1 → ClCC1=[NH+]C[SiH-]C1: 314 ± 2, +155 ± 2
- C[C@@H]1C[C@H](CCF)O1 → C[C@@H]1[CH-][C@H](CCF)[OH+]1: 365 ± 2, +351 ± 3
- CN1CCC(=O)N1 → CN1[CH-]CC(=O)[NH2+]1: 364 ± 2, +355 ± 2
- C[C@@H]1CNS[C@@H](F)C1 → C[C-]1C[NH2+]SC(F)C1: 350 ± 2, +343 ± 2
- FC1=C2NN2CN1 → FC1=C2[NH2+]N2C[N-]1: 183 ± 3, -13 ± 2
- CC1(O)CCNC1 → CC1(O)[CH-]C[NH2+]C1: 303 ± 2, +272 ± 2
- S=C1CCN1 → [S-]C1=CC[NH2+]1: 351 ± 2, +132 ± 1
- CNC1C(=O)NCN1OC → CNC1=C([O-])[NH2+]CN1OC: 360 ± 3, +160 ± 3